Loss of methane: 12 computed examples (gas phase, electronic energies; products apart; closed-shell steps only)

(barrier, reaction energy; kJ/mol)
CO/C(C=O)=C(\C)O>>C.COC(=C=O)C=O  405 ± 2  128 ± 1
COC(C)(C)NN>>C.CC(=O)N(C)N  373 ± 2  -41 ± 2
C=N[C@H](O)CC[C@@H](C)S>>C.C=NC(O)CCC=S  385 ± 9  81 ± 3
CCC(C)(O)COC#N>>C.CCC(=O)COC#N  370 ± 3  54 ± 3
CCSNC(C)CC>>C.CC/C=N/SCC  368 ± 9  52 ± 2
C[C@H]1C[C@H](C)C(C(Cl)Cl)=N1>>C.CC1=NC(C(Cl)Cl)=CC1  340 ± 3  67 ± 3
CC(=S)NCC(C)CO>>C.CC(CO)CN=C=S  383 ± 3  60 ± 3
CCC(CC)C(C)/C=C\N>>C.CCC(/C=C\C=N)CC  304 ± 3  58 ± 3
COC(C)(C)C(C)CF>>C.C=C(OC)C(C)CF  374 ± 9  62 ± 3
CC1N=CCC=C1Br>>Brc1cccnc1.C  279 ± 2  -37 ± 2
COC(C)(C)NN>>C.CO/C(C)=N\N  404 ± 2  34 ± 2
CNC/N=C(\OC)SC>>C.CN/C=N/C(=O)SC  278 ± 3  -101 ± 3